Isomers, calculated energies in kJ/mol (gas phase, no zero-point energy; best shapes found; from a machine-learned potential, ±3 kJ/mol)

| isomer | energy |
|---|---|
| C[C@@H]1C=C(CO)NC[C@@H]1F | 0 |
| C[C@H](C#CCO)[C@@H](F)CN | 143 |
| C[C@H](/C=C1\CO1)[C@@H](F)CN | 167 |